Loss of hydrogen fluoride, calculated (electronic energies, gas phase; products apart; closed-shell steps only)

(reaction energy, barrier; kJ/mol)
- COCC1(F)CSCS1 → CO/C=C1/CSCS1.F: 44 ± 3, 223 ± 3
- COC(C)C(C)(F)F → C[C@H]1OC[C@]1(C)F.F: 80 ± 2, 394 ± 2
- CC1(F)CCCC1=C=O → CC1=CCCC1=C=O.F: 55 ± 3, 209 ± 3
- Fc1ccncn1 → C1=C=NC=NC=1.F: 351 ± 2, 416 ± 2
- C/C=C(/CN)CF → C=CC(=C)CN.F: 41 ± 2, 261 ± 2
- C[C@@H](Cl)[C@@](O)(F)O[C@H](C)N → C[C@@H](Cl)C(=O)O[C@H](C)N.F: 5 ± 3, 115 ± 3
- CCN(/C=C/F)C(=O)N=O → C#CN(CC)C(=O)N=O.F: 120 ± 9, 328 ± 9
- NC[C@H](N)C[C@H](N)F → F.N=CCC(N)CN: 71 ± 2, 171 ± 2
- CC1=C=CO[C@]2(F)CC[C@H]12 → CC1=C=COC2=CCC12.F: 102 ± 3, 258 ± 3
- CCC(F)(CP)CCO → C/C=C(\CP)CCO.F: 66 ± 3, 244 ± 3
- C[C@]1(CCl)[C@@H](O)N1F → CC1(CCl)N=C1O.F: -121 ± 2, 254 ± 2
- COC(C)C(C)(F)F → C=C(F)C(C)OC.F: 100 ± 2, 281 ± 2
- CC(P)(CF)C(N)=O → CC1(C(N)=O)CP1.F: 25 ± 2, 260 ± 2
- C/C=C(/C)C(F)Br → C=C/C(C)=C\Br.F: 45 ± 2, 297 ± 2
- C/C=C/C(C)C(=O)F → C/C=C/C(C)=C=O.F: 116 ± 2, 257 ± 2
- CC#CC1(F)COC1=O → C=C=C=C1COC1=O.F: 77 ± 3, 309 ± 3
- C/C=C(F)\C(N)=N\O → CC#C/C(N)=N/O.F: 99 ± 2, 301 ± 2